Calculated barriers (gas phase, electronic energies; machine-learned potential, ±0.5 kcal/mol)

From C=CC1C=C(CC(=O)O)C1

| product | barrier (kcal/mol) |
|---|---|
| C=C/C=C/C(=C)CC(=O)O | 30 |
| C=C/C=C\C(=C)CC(=O)O | 35 |
| C=CC1CC(=C)C1.O=C=O | 42 |
| C=CC1C=C(C)C1.O=C=O | 75 |